Easiest reactions found, calculated (gas phase, electronic energies; relative to separate molecules; products apart, ions in contact; closed-shell steps only; ±0.02 eV)

product, barrier, reaction energy (eV)

From C#N.COCCF
COCCC#N.F	3.14	-0.83
COC(C=N)CF	4.05	-0.39
COCC(F)C=N	4.14	-0.41

* * *

From COCS(C)(=O)=O.F
COCF.CS(=O)O	1.93	0.39
CF.CS(=O)(=O)CO	2.85	0.09
CF.COCS(=O)O	3.52	0.90

* * *

From COCCO.F
CC=O.CO.F	2.07	0.20
CF.OCCO	2.98	0.18
CO.COCF	3.38	0.38

* * *

From C=CCCOC.F
COCCC(C)F	1.78	-0.78
COCCCCF	2.21	-0.58
C=CCCO.CF	2.93	0.13
F.OCCC1CC1	3.18	-0.19

* * *

From COCC(C)=O.F
COCC(C)(O)F	1.39	-0.53
CC(=O)F.COC	2.80	-0.14
C.COCC(=O)F	2.93	-0.18

* * *

From CC#CCOC.F
COC/C=C(\C)F	2.04	-1.11
C/C=C(/F)COC	2.19	-1.02
CC#CCO.CF	2.97	0.16

* * *

From COCN(C)C.S
COC=[N+](C)C.[H][H].[SH-]	2.34	1.67
CNC.COCS	2.42	0.14
CNCOC.CS	2.91	-0.07
CN(C)CO.CS	2.96	-0.29

* * *

From COCO.S
COCS.O	2.37	-0.13
CO.OCS	2.77	0.06
CS.OCO	3.05	-0.31